Hydrogen shift, carried by another molecule: 6 computed examples (gas phase, no zero-point energy; relative to separate molecules)

(barrier; eV)
C[Si]1(F)C=N1.O=CNC(=O)F | C[Si]1(F)C=N1.O=C(F)/N=C/O | 0.75 ± 0.03
C/C=N\NC=N.O=C1NCCS1 | C/C=N\NC=N.OC1=NCCS1 | 0.81 ± 0.04
CN(C)C.O=[N+]([O-])C1CO1 | CN(C)C.[O-]/[N+](O)=C1/CO1 | 1.41 ± 0.03
C#[N+][O-].[SiH3]C1CO1 | [C-]#[N+]O.[SiH3]C1CO1 | 1.65 ± 0.02
C1CC1C1CO1.C=CO | C1CC1C1CO1.CC=O | 1.78 ± 0.02
ClCC1CO1.Oc1ccccc1 | ClCC1CO1.O=C1C=CC=CC1 | 2.03 ± 0.04